Loss of hydrogen sulfide, calculated barrier and reaction energy (gas phase, no zero-point energy; products apart; closed-shell steps only; machine-learned potential)

(barrier, reaction energy; kcal/mol)
CC(C)=C=CC(C)S → C=CC=C=C(C)C.S: 63.4 ± 2.1, 19.3 ± 0.6
C/C(C=N)=C(/O)S → CC(=C=O)C=N.S: 64.9 ± 0.5, 22.4 ± 0.5
CCC#CC(O)(S)CN → CCC#CC(=O)CN.S: 45.6 ± 0.6, 8.4 ± 0.6
C[C@@H]1C=NC[C@H](S)[C@@H]1Cl → C[C@@H]1C=NC=C[C@@H]1Cl.S: 77.8 ± 0.6, 19.1 ± 0.6
C=C(S)C(OC)=C(C)C → C=C=C(OC)C(=C)C.S: 68.4 ± 0.7, 32.5 ± 0.6
CC[C@@]1(C)CNC[C@]1(O)S → CCC1(C)CNCC1=O.S: 43.0 ± 0.7, 6.0 ± 0.7
CC/C(S)=C/N → CC=C=CN.S: 82.5 ± 0.4, 38.0 ± 0.4
C[C@@H](O)[C@](C)(O)[C@](C)(O)S → CC(=O)[C@@](C)(O)[C@@H](C)O.S: 48.3 ± 0.7, 5.6 ± 0.7
C[C@@H]1CCC[C@]1(N)S → CC1CCCC1=N.S: 39.2 ± 0.6, 13.5 ± 0.6
C[SiH2]S → C=[SiH2].S: 79.0 ± 0.2, 67.4 ± 0.2
CCOC[C@@](C)(S)[C@H](O)P → CCO/C=C(/C)C(O)P.S: 68.3 ± 0.7, 19.8 ± 0.7
C[SiH2]CC(N)N(C)S → C/N=C(\N)C[SiH2]C.S: 66.9 ± 2.1, -5.8 ± 0.6